Computed reactions, easiest found (electronic energies, gas phase; reactants and products apart; closed-shell steps only; machine-learned potential)

C=C(N)CCC(C)C
→ CC(=N)CCC(C)C: Ea = 2.74 ± 0.02 eV   ΔE -0.16 ± 0.02 eV
→ C=C([NH3+])[CH-]CC(C)C: Ea = 3.46 ± 0.02 eV   ΔE +2.71 ± 0.02 eV
→ C[C@H]1CC[C@@](C)(N)C1: Ea = 3.76 ± 0.03 eV   ΔE -0.46 ± 0.02 eV

F[C@H](Cl)[C@]1(F)CO1
→ O=C(CF)C(F)Cl: Ea = 2.75 ± 0.02 eV   ΔE -0.66 ± 0.02 eV
→ O=C[C@@H](F)[C@H](F)Cl: Ea = 2.77 ± 0.09 eV   ΔE -0.62 ± 0.02 eV
→ F[C@H]1OC[C@@]1(F)Cl: Ea = 3.00 ± 0.02 eV   ΔE -0.20 ± 0.02 eV
→ F.F/C(Cl)=C1/CO1: Ea = 3.29 ± 0.02 eV   ΔE +1.41 ± 0.02 eV
→ FC1(F)COC1Cl: Ea = 3.33 ± 0.02 eV   ΔE -0.29 ± 0.02 eV
→ OC/C(F)=C(\F)Cl: Ea = 3.33 ± 0.02 eV   ΔE -0.04 ± 0.02 eV
→ F[C@H]1CO[C@]1(F)Cl: Ea = 3.35 ± 0.02 eV   ΔE -0.26 ± 0.02 eV

C=CNONC.N=COCC=O
→ CNO/N=C/CC(O)COC=N: Ea = 0.77 ± 0.04 eV   ΔE -1.18 ± 0.04 eV
→ CNO/N=C\CC(N)OCC=O: Ea = 1.38 ± 0.04 eV   ΔE -1.14 ± 0.04 eV
→ C=CN(ONC)C(O)COC=N: Ea = 1.49 ± 0.04 eV   ΔE -0.71 ± 0.04 eV
→ CNO/N=C\CNCOCC=O: Ea = 2.40 ± 0.04 eV   ΔE -0.55 ± 0.04 eV

S[C@H]1CC[C@H](Cl)O1
→ Cl.SC1CC=CO1: Ea = 1.70 ± 0.02 eV   ΔE +0.87 ± 0.02 eV
→ OC(Cl)CCC=S: Ea = 1.77 ± 0.02 eV   ΔE +0.42 ± 0.02 eV
→ O=CCCC(S)Cl: Ea = 2.12 ± 0.02 eV   ΔE +0.21 ± 0.02 eV
→ S[C@H]1C[C@H](Cl)CO1: Ea = 3.09 ± 0.02 eV   ΔE +0.20 ± 0.02 eV
→ OC(S)C/C=C\Cl: Ea = 3.93 ± 0.02 eV   ΔE +0.57 ± 0.02 eV

S=C1OCC=C1/N=C\Cl
→ C=CC1(/N=C\Cl)SC1=O: Ea = 2.11 ± 0.09 eV   ΔE +0.83 ± 0.03 eV
→ O=CCC(=C=S)/N=C\Cl: Ea = 2.35 ± 0.03 eV   ΔE +0.98 ± 0.03 eV
→ S=C1OC[C@H]2C1=N[C@H]2Cl: Ea = 2.64 ± 0.03 eV   ΔE +1.38 ± 0.03 eV
→ S=C1OC=C/C1=N\CCl: Ea = 4.24 ± 0.03 eV   ΔE +0.31 ± 0.03 eV

CCOC(O)/N=C/CN
→ CC=O.NCC/N=C/O: Ea = 1.80 ± 0.03 eV   ΔE +0.15 ± 0.03 eV
→ CCO.NC/C=N/C=O: Ea = 1.94 ± 0.03 eV   ΔE +0.47 ± 0.03 eV
→ CC=O.NCC/N=C\O: Ea = 1.99 ± 0.03 eV   ΔE +0.25 ± 0.03 eV
→ CCOC(O)/N=[C-]/C[NH3+]: Ea = 3.00 ± 0.03 eV   ΔE +2.98 ± 0.03 eV
→ CCO/C=N\C(O)CN: Ea = 3.03 ± 0.03 eV   ΔE -0.09 ± 0.03 eV
→ CCO/C=N\C=C\N.O: Ea = 3.15 ± 0.03 eV   ΔE +0.35 ± 0.03 eV
→ C[C@H]1O[C@@H](O)N[C@@H]1CN: Ea = 3.90 ± 0.03 eV   ΔE -0.72 ± 0.03 eV

CC(NO)ON.O=C1[C@H]2C[C@@]12F
→ C[C@H](ON)N(O)C(=O)[C@H]1C[C@@H]1F: Ea = 1.32 ± 0.04 eV   ΔE -2.53 ± 0.04 eV

S[C@H]1CCC[C@H]1[C@@H]1CS1
→ S=CCCC/C=C/CS: Ea = 2.36 ± 0.03 eV   ΔE +0.85 ± 0.03 eV
→ S/C=C\[C@@H]1CCC[C@@H]1S: Ea = 2.41 ± 0.09 eV   ΔE +0.13 ± 0.03 eV
→ C=C(S)[C@@H]1CCC[C@@H]1S: Ea = 2.55 ± 0.09 eV   ΔE +0.10 ± 0.03 eV
→ SC/C=C1\CCCC1S: Ea = 2.56 ± 0.03 eV   ΔE +0.08 ± 0.03 eV
→ S=CC[C@@H]1CCC[C@@H]1S: Ea = 2.89 ± 0.09 eV   ΔE +0.14 ± 0.03 eV
→ C1=C[C@H]([C@@H]2CS2)CC1.S: Ea = 3.10 ± 0.03 eV   ΔE +0.85 ± 0.03 eV
→ S=CCCCCC1CS1: Ea = 3.26 ± 0.03 eV   ΔE +0.70 ± 0.03 eV
→ CCC[C@H](C=S)[C@@H]1CS1: Ea = 3.56 ± 0.03 eV   ΔE +0.68 ± 0.03 eV